Calculated reactions (electronic energies, gas phase; relative to separate molecules; closed-shell steps only; machine-learned potential)

reactant: CO[OH+:1][B-:2](F)(F)[F:3]
product: CO[O:1][B:2](F)F.[FH:3]
bonds: broken O1-H4, B2-F3; formed H4-F3
barrier: 1.25 ± 0.02 eV

reactant: C[CH2:1][B-:2]#[O+].[O+]#[C-:3]
product: C[CH:1]=[C:3]=O.O=[BH:2]
bonds: broken C1-B2, C1-H4; formed C1-C3, B2-H4
barrier: 3.30 ± 0.02 eV

reactant: C[CH2:1][B-]#[O+].[C-:2]#[O+:3]
product: C[CH:1]([B-]#[O+])[C:2][OH:3]
bonds: broken C1-H4; formed C1-C2, O3-H4
barrier: 4.80 ± 0.02 eV

reactant: [C-:2]#[O+:3].[O+]#[B-]C[CH3:1]
product: [O+]#[B-]C[CH2:1][C:2][OH:3]
bonds: broken C1-H4; formed C1-C2, O3-H4
barrier: 4.89 ± 0.02 eV

reactant: CNc1n[cH:1]o[c:2]1Br.NOCCN[SH:3]
product: CNC1=N[CH2:1]O[C:2]1(Br)[S:3]NCCON
bonds: broken S3-H4; formed C1-H4, C2-S3
barrier: 1.39 ± 0.10 eV

reactant: CNc1n[cH:1]o[c:2]1Br.NOC[CH2:3]NS
product: CNC1=N[C@H:1]([C@@H:3](CON)NS)O[C@H:2]1Br
bonds: broken C3-H4; formed C1-C3, C2-H4
barrier: 2.32 ± 0.04 eV

reactant: CNc1n[cH:1]o[c:2]1Br.NO[CH2:3]CNS
product: CNC1=N[CH2:1]O[C@:2]1(Br)[C@@H:3](CNS)ON
bonds: broken C3-H4; formed C1-H4, C2-C3
barrier: 2.49 ± 0.04 eV

reactant: CC1(F)[C:1](C)([CH3:2])[S:3]1
product: CC(F)([C:1](C)=[CH2:2])[SH:3]
bonds: broken C1-S3, C2-H4; formed S3-H4
barrier: 2.37 ± 0.02 eV

reactant: C[C:1]1(C)[S:2][C:3]1(C)[F:4]
product: C[C:1](C)([C:3](C)=[S:2])[F:4]
bonds: broken C1-S2, C3-F4; formed C1-F4
barrier: 2.40 ± 0.02 eV

reactant: CC1(C)[S:1][C:2]1(F)[CH3:3]
product: CC(C)([SH:1])[C:2](F)=[CH2:3]
bonds: broken S1-C2, C3-H4; formed S1-H4
barrier: 2.56 ± 0.02 eV

reactant: CC1(C)S[C:1]1([CH3:2])[F:3]
product: CC1(C)S[C:1]1=[CH2:2].[FH:3]
bonds: broken C1-F3, C2-H4; formed F3-H4
barrier: 2.71 ± 0.02 eV

reactant: CC1(C)[S:1][C:2]1(C)[F:3]
product: CC1(C)[S+:1]([F:3])[C-:2]1C
bonds: broken C2-F3; formed S1-F3
barrier: 2.96 ± 0.02 eV

reactant: CC1(F)[C:1](C)([CH3:2])[S:3]1
product: C[C@@]1(F)[C@@H:1](C)[CH2:2][S:3]1
bonds: broken C1-S3, C2-H4; formed C1-H4, C2-S3
barrier: 3.40 ± 0.02 eV